Isomers, calculated energies in kcal/mol (electronic energies, gas phase; best shapes found; machine-learned potential)

| isomer | energy |
|---|---|
| CC[Si](C)(CC)C(=O)O | 0.0 |
| CC[Si@@](C)(O)[C@@H](C)[C]O | 31.0 ± 0.6 |
| CC[Si@]1(C)[C@@H](C)C1(O)O | 46.0 ± 0.6 |

---

| isomer | energy |
|---|---|
| C=NC(=S)/N=C(\C)ONC | 0.0 |
| C=N/C(S)=N/C(=C)ONC | 16.4 ± 0.7 |
| C=[NH+]/C([S-])=N/C(=C)ONC | 28.9 ± 0.7 |

---

| isomer | energy |
|---|---|
| C=C[SiH]1CCN=C(CNC)S1 | 0.0 |
| C=C[SiH]1CCN/C(=C/NC)S1 | 8.1 ± 0.8 |
| C=C[Si](=S)CC/N=C/CNC | 13.1 ± 0.8 |

---

| isomer | energy |
|---|---|
| NCC1(OP)CCOC1 | 0.0 |
| NC[C@H]1COC[C@H]1OP | 2.5 ± 0.6 |
| C=CC(CN)(CO)OP | 8.6 ± 0.6 |

---

| isomer | energy |
|---|---|
| C=C(C)[C@]1(S)CN(C)[C@H](O)O1 | 0.0 |
| C=C(C)C(=S)OC(C)N(C)O | 33.4 ± 0.8 |
| C=C(C)C(=S)CC(O)N(C)O | 36.9 ± 0.8 |
| CC1=C(S)CC([O-])[N+](C)(O)C1 | 37.9 ± 0.8 |
| CN(O)[C@H]1C[C@@]2(O1)SC2(C)C | 43.9 ± 0.8 |
| C=C(C)[C@]1(S)C[C@H](N(C)O)O1 | 49.1 ± 0.8 |

---

| isomer | energy |
|---|---|
| CC(=O)OC(C)(C)CCBr | 0.0 |
| CC1(C)CCOC(C)(Br)O1 | 10.7 ± 0.7 |
| CC1(C)CCOC(CBr)O1 | 17.2 ± 0.7 |
| C=C(Br)OCCC(C)(C)O | 34.6 ± 0.7 |
| C=C(Br)OC(C)(C)CCO | 38.8 ± 0.7 |

---

| isomer | energy |
|---|---|
| CCSC1=NCC(C)OC1=S | 0.0 |
| CCSC1=C(S)OC(C)C=N1 | 11.3 ± 0.8 |
| C=CC/N=C(/SCC)C(=O)S | 14.4 ± 0.8 |
| C=COC(=S)C(N=C)SCC | 32.8 ± 0.8 |
| CCSC1=C([S-])[O+]=C(C)CN1 | 46.6 ± 2.1 |

---

| isomer | energy |
|---|---|
| C=C(C)N=C=C(Cl)OCCC | 0.0 |
| C=C(CCl)N=C=COCCC | 0.0 |
| CCCOC#C/N=C(\C)CCl | 7.3 ± 0.8 |
| CCCOC#CN/C(C)=C/Cl | 13.9 ± 0.8 |

---

| isomer | energy |
|---|---|
| FCC1=CCN=C1 | 0.0 |
| C=C1C=NCC1F | 1.8 ± 0.5 |
| CC1=CN=CC1F | 5.2 ± 0.5 |
| F[C@H]1C=N[C@@H]2C[C@H]12 | 11.2 ± 0.5 |
| [C-]#[N+]CC(F)C=C | 22.0 ± 0.5 |
| C=C1[C]NCC1F | 34.9 ± 0.5 |
| C=C=C/N=C\CF | 39.2 ± 0.5 |
| C=N/C=C1/CC1F | 44.7 ± 0.5 |

---

| isomer | energy |
|---|---|
| O=CC1C=CC1=O | 0.0 |
| O=C1C=CC12CO2 | 22.4 ± 0.3 |
| O=C=C/C=C1\CO1 | 27.4 ± 0.3 |